Reactions found by calculation (electronic energies, gas phase; reactants and products apart; closed-shell steps only)

C[C@H]1OCO[C@@H](C([NH2:1])=[O:2])S1 → C[C@H]1OCO[C@@H](C(=[NH:1])[OH:2])S1 ([1,3] hydrogen shift): broken N1-H3; formed O2-H3; reaction energy +12.3 ± 0.7 kcal/mol   activation energy 53.0 ± 0.7 kcal/mol

C[C@H]1OCO[C@@H:1](C(N)=[O:2])S1 → CC1OCO/[C:1](=C(\N)[OH:2])S1 ([1,3] hydrogen shift): broken C1-H3; formed O2-H3; reaction energy +19.8 ± 0.7 kcal/mol   activation energy 65.9 ± 0.7 kcal/mol

NC(=O)[C@@H]1OC[O:3][C@H:2]([CH3:1])S1 → NC(=O)C(OC[OH:3])S[CH:2]=[CH2:1] (rearrangement): broken C1-H4, C2-O3; formed O3-H4; reaction energy +14.1 ± 0.7 kcal/mol   activation energy 67.7 ± 0.7 kcal/mol

C[C@H]1OCO[C@@H:1](C(=O)[NH2:2])S1 → CC1OCO/[C:1](=C(\[O-])[NH3+:2])S1 ([1,3] hydrogen shift): broken C1-H3; formed N2-H3; reaction energy +46.6 ± 0.7 kcal/mol   activation energy 85.6 ± 0.7 kcal/mol

C[C@H]1O[CH2:1][O:2][C@@H:3](C(N)=[O:4])S1 → CC(O[CH:1]=[O:2])S/[CH:3]=C(\N)[OH:4] (rearrangement): broken C1-H5, O2-C3; formed O4-H5; reaction energy +4.4 ± 0.7 kcal/mol   activation energy 86.3 ± 0.7 kcal/mol

COO[C:1]1=[CH:2]S1.S[C:4]1=CC(=[CH2:3])O1 → COO[C@@:1]12S[C@@H:2]1[C@@:4]1(S)C=C(O1)[CH2:3]2 ([4+2] cycloaddition): formed C1-C3, C2-C4; reaction energy -40.9 ± 0.9 kcal/mol   activation energy 15.0 ± 0.8 kcal/mol

CN(CCO)[PH2:1].O=C1C[CH:2]=[CH:3]N1 → CN(CCO)[PH:1][CH:2]1CC(=O)N[CH2:3]1 (addition): broken P1-H4; formed P1-C2, H4-C3; reaction energy -25.7 ± 0.8 kcal/mol   activation energy 30.3 ± 0.8 kcal/mol

C1=CN[C:3](=[O:2])C1.CN(P)CC[OH:1] → CN(P)CC[O:1][C:3]1([OH:2])CC=CN1 (addition): broken O1-H4; formed O1-C3, H4-O2; reaction energy +2.8 ± 0.8 kcal/mol   activation energy 36.6 ± 0.8 kcal/mol

C1=CN[C:3](=[O:2])C1.CN(P)[CH2:1]CO → CN(P)[C@H:1](CO)[C@:3]1([OH:2])CC=CN1 (addition): broken C1-H4; formed C1-C3, H4-O2; reaction energy +1.5 ± 0.8 kcal/mol   activation energy 78.2 ± 0.8 kcal/mol

CCCOS[OH:1].N[C:3](CF)=[CH2:2] → CCCOS[O:1][C:3](N)(CF)[CH3:2] (addition): broken O1-H4; formed O1-C3, H4-C2; reaction energy -21.6 ± 0.8 kcal/mol   activation energy 21.2 ± 0.8 kcal/mol

CCCOS[OH:1].N[C:3](CF)=[CH2:2] → CCCOS[O:1][CH2:2][CH:3](N)CF (addition): broken O1-H4; formed O1-C2, H4-C3; reaction energy -9.7 ± 0.8 kcal/mol   activation energy 61.2 ± 0.8 kcal/mol

C[C:1]1([NH2:2])CSC[CH2:3]1 → C[C:1]1=[CH:3]CSC1.[NH3:2] (loss of ammonia): broken C1-N2, C3-H4; formed N2-H4; reaction energy +14.9 ± 0.5 kcal/mol   activation energy 70.4 ± 0.5 kcal/mol

C1C[C:2]([CH3:1])([NH2:3])CS1 → C1C[C:2](=[NH:3])CS1.[CH4:1] (loss of methane): broken C1-C2, N3-H4; formed C1-H4; reaction energy +16.9 ± 0.5 kcal/mol   activation energy 89.0 ± 2.1 kcal/mol

C[C:1]1([NH2:2])CCS[CH2:3]1 → C[C:1](CCS[CH3:3])=[NH:2] (rearrangement): broken C1-C3, N2-H4; formed C3-H4; reaction energy +13.9 ± 0.5 kcal/mol   activation energy 96.4 ± 0.5 kcal/mol

C[C:1]1([NH2:2])CSC[CH2:3]1 → C[C:1](CSC[CH3:3])=[NH:2] (rearrangement): broken C1-C3, N2-H4; formed C3-H4; reaction energy +12.1 ± 0.5 kcal/mol   activation energy 99.8 ± 0.5 kcal/mol

NCC(CNN)([NH2:1])[SH:2] → NCC(CNN)([NH3+:1])[S-:2] ([1,3] hydrogen shift): broken S2-H3; formed N1-H3; reaction energy +9.6 ± 0.6 kcal/mol   activation energy 26.7 ± 0.6 kcal/mol

NC[C:1](CNN)([NH2:2])[SH:3] → NC[C:1](CNN)=[NH:2].[SH2:3] (loss of hydrogen sulfide): broken C1-S3, N2-H4; formed S3-H4; reaction energy +14.8 ± 0.6 kcal/mol   activation energy 40.3 ± 0.6 kcal/mol

NNC[C:2](N)([CH2:1]N)[SH:3] → NNC/[C:2](N)=[CH:1]\N.[SH2:3] (loss of hydrogen sulfide): broken C1-H4, C2-S3; formed S3-H4; reaction energy +17.5 ± 0.6 kcal/mol   activation energy 45.4 ± 0.6 kcal/mol

NC[C:1](N)([SH:2])[CH2:3][NH:4]N → NC[C:1](N)([CH2:3][SH:2])[NH:4]N (rearrangement): broken C1-S2, C3-N4; formed C1-N4, S2-C3; reaction energy -4.2 ± 0.6 kcal/mol   activation energy 65.3 ± 0.6 kcal/mol

NNC[C:2](N)([CH2:1]N)[SH:3] → NNC[C:2](N)=[S:3].N[CH3:1] (loss of methylamine): broken C1-C2, S3-H4; formed C1-H4; reaction energy +3.9 ± 0.6 kcal/mol   activation energy 74.5 ± 2.1 kcal/mol

NNC[C:2](S)([CH2:1]N)[NH2:3] → NNC/[C:2](S)=[CH:1]/N.[NH3:3] (loss of ammonia): broken C1-H4, C2-N3; formed N3-H4; reaction energy +8.6 ± 0.6 kcal/mol   activation energy 76.5 ± 0.6 kcal/mol

F[C@@H]1OC(=[CH2:1])[O:2][C@@H:3]1[CH3:4] → FC(OC([CH3:1])=[O:2])[CH:3]=[CH2:4] (rearrangement): broken O2-C3, C4-H5; formed C1-H5; reaction energy -9.9 ± 0.6 kcal/mol   activation energy 55.2 ± 0.6 kcal/mol

NCCN[CH:1]=[S:2].OC[NH:4]C#[CH:3] → NCCN[CH:1]([SH:2])[CH:3]=C=[N:4]CO (addition): broken N4-H5; formed C1-C3, S2-H5; reaction energy -12.7 ± 0.8 kcal/mol   activation energy 27.5 ± 0.8 kcal/mol

NCC[NH:1]C=[S:2].OC[NH:4]C#[CH:3] → NCC/[N:1]=C\[SH:2].OC[N:4]=C=[CH2:3] (exchange): broken N1-H5, N4-H6; formed S2-H6, H5-C3; reaction energy +0.7 ± 0.8 kcal/mol   activation energy 34.3 ± 0.8 kcal/mol